Calculated reaction path (gas phase, electronic energies; ±0.02 eV)

C=CC(O)(CN)C[SiH3] → C=CC(=C)CN.O[SiH3]

Start (Å)
C 0.423 2.144 -1.194
C 1.046 1.057 -0.746
C 0.447 -0.042 0.087
O 1.119 -1.242 -0.279
C 0.776 0.246 1.562
N 0.525 -0.951 2.362
C -1.058 -0.224 -0.123
Si -1.458 -1.054 -1.764
H 0.963 2.897 -1.749
H -0.632 2.316 -1.034
H 2.104 0.921 -0.938
H 1.041 -1.813 0.498
H 0.216 1.126 1.889
H 1.839 0.479 1.628
H 1.121 -0.972 3.176
H -0.429 -0.984 2.691
H -1.448 -0.877 0.663
H -1.587 0.725 -0.024
H -0.560 -0.605 -2.841
H -2.848 -0.706 -2.139
H -1.383 -2.520 -1.634

Saddle point (Å), 1.68 eV above the start
C 0.813 2.399 -1.135
C 1.153 1.256 -0.542
C 0.201 0.372 0.173
O 0.657 -1.212 -0.578
C 0.634 0.056 1.593
N 0.095 -1.227 2.043
C -1.181 0.372 -0.165
Si -0.926 -1.390 -1.417
H 1.561 3.012 -1.619
H -0.208 2.752 -1.146
H 2.188 0.935 -0.536
H 0.676 -1.804 0.198
H 0.326 0.908 2.208
H 1.720 -0.010 1.632
H 0.471 -1.469 2.949
H -0.912 -1.180 2.144
H -1.877 0.163 0.641
H -1.527 1.144 -0.840
H -0.927 -0.592 -2.656
H -2.273 -1.830 -0.963
H -0.444 -2.735 -1.893

Product (Å), -0.68 eV from the start
C -0.046 3.171 -0.781
C 0.610 2.060 -0.440
C 0.009 0.913 0.265
O 0.040 -2.915 -0.026
C 0.925 0.244 1.252
N 0.301 -0.894 1.922
C -1.242 0.507 0.031
Si -0.288 -2.542 -1.575
H 0.449 3.970 -1.312
H -1.089 3.308 -0.528
H 1.667 1.981 -0.672
H 0.047 -2.209 0.649
H 1.288 1.005 1.952
H 1.802 -0.125 0.713
H 0.946 -1.298 2.589
H -0.505 -0.585 2.450
H -1.678 -0.333 0.552
H -1.847 0.994 -0.720
H 0.627 -1.510 -2.112
H -1.671 -2.046 -1.762
H -0.124 -3.779 -2.357

Bond lengths, start to saddle to product (Å; atoms in order): C3-O4 1.42, 1.81, 3.84; C7-Si8 1.88, 2.18, 3.58; O4-Si8 2.98, 1.80, 1.63